Calculated reactions (gas phase, no zero-point energy; relative to separate molecules; ±0.8 kcal/mol)

Reactions of CC/C=N/C.COC(N)C=N

| product | barrier (kcal/mol) |
|---|---|
| C=N[C@@H](CC)[C@@H](N)[C@@H](N)OC | 41.6 |